Easiest reactions found, calculated (electronic energies, gas phase; reactants and products apart; closed-shell steps only; from a machine-learned potential)

O=CC1CO1.c1c[nH]cn1

| product | barrier (kJ/mol) | reaction energy (kJ/mol) | kind |
|---|---|---|---|
| C1=N[C@@H]2N[C@H]1[C@@H]([C@H]1CO1)O2 | 114 ± 3 | 40 ± 3 | [4+2] cycloaddition |
| O[C@@H]([C@@H]1C=NC=N1)[C@@H]1CO1 | 160 ± 3 | -3 ± 3 | addition |
| O[C@H]([C@@H]1C=NC=N1)[C@H]1CO1 | 163 ± 3 | -7 ± 3 | addition |
| O[C@@H]([C@H]1CO1)n1ccnc1 | 205 ± 3 | -63 ± 3 | addition |
| O=C([C@@H]1CO1)[C@H]1N=CCN1 | 210 ± 3 | 2 ± 3 | addition |
| C1=NCC(O/C=C2/CO2)N1 | 233 ± 3 | 81 ± 3 | addition |
| O=C([C@@H]1CNC=N1)[C@H]1CO1 | 258 ± 3 | -35 ± 3 | addition |
| O=C[C@@]1([C@H]2C=NCN2)CO1 | 270 ± 3 | 11 ± 3 | addition |

---

C=C(C)[C@@H]1O[C@H]1c1ccc(F)cc1

| product | barrier (kJ/mol) | reaction energy (kJ/mol) | kind |
|---|---|---|---|
| CC(C)=CC(=O)c1ccc(F)cc1 | 242 ± 4 | -114 ± 4 |  |
| C=C(C)C(=O)Cc1ccc(F)cc1 | 253 ± 9 | -98 ± 4 |  |
| C=C(C)CC(=O)c1ccc(F)cc1 | 255 ± 9 | -103 ± 4 |  |
| C=C(C)C(=O)/C=C1/C=CC(F)=CC1 | 287 ± 4 | 11 ± 4 |  |

---

C=C[C@@]1(CC)C[C@H](C)[C@H]1OC

| product | barrier (kJ/mol) | reaction energy (kJ/mol) | kind |
|---|---|---|---|
| C=C.CCC1=C[C@H](C)[C@H]1OC | 350 ± 9 | 120 ± 2 | loss of ethylene |